Calculated reaction path (gas phase, no zero-point energy; from a machine-learned potential, ±0.02 eV)

CCC(N)ONC → CCC=N.CNO

Start (Å)
C -1.982 -0.463 1.547
C -1.729 0.413 0.330
C -0.608 -0.097 -0.550
N -0.483 0.692 -1.739
O 0.564 -0.096 0.279
N 1.639 -0.706 -0.449
C 2.796 0.160 -0.278
H -1.109 -0.492 2.195
H -2.826 -0.090 2.124
H -2.211 -1.484 1.244
H -1.478 1.431 0.639
H -2.622 0.477 -0.290
H -0.797 -1.131 -0.855
H -0.300 1.657 -1.497
H 0.297 0.353 -2.286
H 1.810 -1.564 0.066
H 2.963 0.439 0.764
H 2.654 1.065 -0.864
H 3.670 -0.371 -0.656

Saddle point (Å), 2.33 eV above the start
C -1.290 0.026 1.565
C -2.058 0.485 0.323
C -1.342 0.097 -0.917
N -0.944 0.956 -1.825
O 0.956 -0.080 -1.084
N 2.229 -0.633 -1.004
C 2.715 -0.525 0.358
H -0.303 0.482 1.584
H -1.834 0.299 2.469
H -1.156 -1.054 1.556
H -2.199 1.567 0.341
H -3.048 0.024 0.319
H -1.208 -0.947 -1.153
H -1.023 1.928 -1.558
H 0.054 0.646 -2.112
H 2.148 -1.615 -1.252
H 2.020 -0.956 1.087
H 2.855 0.528 0.595
H 3.677 -1.034 0.432

Product (Å), 0.56 eV from the start
C -3.016 0.617 2.081
C -2.689 0.733 0.593
C -1.469 -0.059 0.246
N -0.388 0.369 -0.272
O 1.869 -1.305 -0.780
N 2.609 -0.636 -1.809
C 3.961 -0.452 -1.306
H -2.209 1.024 2.687
H -3.929 1.157 2.320
H -3.156 -0.425 2.364
H -2.541 1.774 0.304
H -3.526 0.346 0.008
H -1.508 -1.124 0.480
H -0.437 1.369 -0.457
H 1.115 -0.708 -0.633
H 2.648 -1.324 -2.552
H 4.391 -1.374 -0.904
H 3.946 0.298 -0.519
H 4.580 -0.089 -2.125

Changing bonds at start, saddle and product (Å; atoms numbered as listed): C3–O5 1.44, 2.31, 3.71; N4–H15 1.01, 1.08, 1.88; O5–H15 2.62, 1.55, 0.97


[O-]Cc1ccncc1 → OCC1=C=C[N-]C=C1 ([1,4] hydrogen shift)

Start (Å)
C 0.215 1.584 -1.246
O -0.488 2.655 -0.889
C 0.074 0.374 -0.319
C 0.729 -0.842 -0.521
C 0.538 -1.885 0.373
N -0.253 -1.813 1.454
C -0.875 -0.642 1.638
C -0.748 0.459 0.799
H -0.030 1.164 -2.263
H 1.330 1.739 -1.305
H 1.385 -0.974 -1.375
H 1.044 -2.833 0.222
H -1.514 -0.589 2.514
H -1.259 1.399 0.961

Saddle point (Å), 0.76 eV above the start
C 0.178 1.545 -1.169
O -0.638 2.489 -0.575
C 0.107 0.279 -0.309
C 0.763 -0.927 -0.520
C 0.545 -1.947 0.400
N -0.255 -1.829 1.466
C -0.869 -0.636 1.625
C -0.742 0.468 0.782
H -0.136 1.297 -2.198
H 1.230 1.872 -1.237
H 1.426 -1.089 -1.365
H 1.036 -2.908 0.279
H -1.506 -0.593 2.505
H -0.996 1.778 0.359

Product (Å), 0.60 eV from the start
C 0.190 1.489 -1.153
O -0.595 2.551 -0.675
C 0.049 0.287 -0.231
C 0.731 -0.901 -0.491
C 0.560 -1.961 0.388
N -0.229 -1.894 1.469
C -0.863 -0.719 1.665
C -0.796 0.443 0.876
H -0.120 1.217 -2.171
H 1.245 1.793 -1.211
H 1.386 -1.016 -1.352
H 1.073 -2.903 0.223
H -1.487 -0.725 2.558
H -0.996 2.134 0.145

Bond lengths, start to saddle to product (Å; atoms in order): C8–H14 1.08, 1.40, 1.85; O2–H14 2.36, 1.23, 1.00


NOC1(O)CCC=C(O)N1 → N=C(O)CCCC(=O)ON

Start (Å)
N -2.904 0.575 0.217
O -2.076 -0.603 0.203
C -0.743 -0.211 0.272
O -0.571 0.373 1.555
C 0.105 -1.459 0.118
C 1.584 -1.103 0.246
C 1.903 0.149 -0.527
C 0.924 0.950 -0.975
O 1.104 2.094 -1.687
N -0.423 0.708 -0.784
H -3.712 0.269 -0.312
H -3.200 0.660 1.184
H 0.250 0.873 1.537
H -0.104 -1.879 -0.865
H -0.200 -2.171 0.881
H 1.844 -0.985 1.302
H 2.181 -1.937 -0.122
H 2.931 0.405 -0.743
H 2.044 2.205 -1.845
H -1.010 1.530 -0.782

Saddle point (Å), 1.30 eV above the start
N -2.859 0.714 0.228
O -2.151 -0.547 0.145
C -0.794 -0.267 0.276
O -0.470 0.414 1.375
C 0.013 -1.547 0.126
C 1.506 -1.145 0.163
C 1.669 0.380 0.030
C 0.825 0.981 -0.939
O 1.138 2.039 -1.688
N -0.417 0.570 -0.965
H -3.822 0.397 0.251
H -2.638 1.046 1.167
H 0.793 0.659 0.986
H -0.246 -2.047 -0.804
H -0.241 -2.195 0.960
H 1.949 -1.441 1.111
H 2.051 -1.660 -0.627
H 2.684 0.759 0.076
H 2.084 2.195 -1.619
H -1.143 1.142 -1.374

Product (Å), -0.58 eV from the start
N -3.116 -0.255 2.168
O -2.389 -0.810 1.054
C -1.068 -0.553 1.082
O -0.532 0.050 1.982
C -0.401 -1.112 -0.142
C 1.099 -0.861 -0.172
C 1.474 0.600 -0.368
C 1.156 1.137 -1.733
O 1.388 2.470 -1.902
N 0.724 0.415 -2.677
H -3.395 -1.084 2.683
H -2.392 0.193 2.731
H 0.978 1.220 0.383
H -0.880 -0.688 -1.023
H -0.613 -2.181 -0.167
H 1.541 -1.210 0.762
H 1.525 -1.444 -0.987
H 2.550 0.728 -0.213
H 1.684 2.853 -1.073
H 0.594 0.977 -3.515

Bond lengths, start to saddle to product (Å; atoms in order): C3–N10 1.44, 1.54, 4.28; O4–H13 0.96, 1.34, 2.49; C7–H13 2.74, 1.33, 1.09